Computed reactions, easiest found (gas phase, electronic energies; relative to separate molecules; products apart, ions in contact; closed-shell steps only)

Reactions of CC(=O)O/C=C/O.FB(F)F
→ CC(=O)F.O/C=C/OB(F)F: barrier 103 ± 3 kJ/mol, ΔE = +41 ± 3 kJ/mol
→ CC1=[O+][B-](F)(F)[C@@H]([C@@H](O)F)O1: barrier 122 ± 3 kJ/mol, ΔE = -13 ± 3 kJ/mol
→ C/C(OCC=O)=[O+]\[B-](F)(F)F: barrier 226 ± 3 kJ/mol, ΔE = -90 ± 3 kJ/mol  (addition)
Reactions of CCC(N)(N)C(C)(F)CC
→ CCC(=N)C(C)(F)CC.N: barrier 246 ± 3 kJ/mol, ΔE = +39 ± 3 kJ/mol  (loss of ammonia)
→ CC=C(N)N.CCC(C)F: barrier 347 ± 3 kJ/mol, ΔE = +75 ± 3 kJ/mol
→ C/C=C(/C)F.CC[C-](N)[NH3+]: barrier 375 ± 3 kJ/mol, ΔE = +355 ± 3 kJ/mol
Reactions of CC(=O)O.CC/C=C/O
→ CCC(C=O)C(C)(O)O: barrier 107 ± 2 kJ/mol, ΔE = -33 ± 2 kJ/mol  (addition)
→ CCC(CO)OC(C)=O: barrier 162 ± 2 kJ/mol, ΔE = -56 ± 2 kJ/mol  (addition)
→ CC(O)(O)CC/C=C/O: barrier 352 ± 2 kJ/mol, ΔE = +10 ± 2 kJ/mol  (addition)
Reactions of N/C=C/O.O=[O+][O-]
→ [NH2+]=CC=O.[O-]OO: barrier 15 ± 9 kJ/mol, ΔE = -80 ± 9 kJ/mol  (hydrogen transfer between molecules)
Reactions of C/C(C#CCl)=C/N
→ CC(=C=CCl)C=N: barrier 173 ± 2 kJ/mol, ΔE = -6 ± 2 kJ/mol  ([1,5] hydrogen shift)
Reactions of C#N.N#C/C=C/O
→ N#CC(C=N)C=O: barrier 103 ± 2 kJ/mol, ΔE = -36 ± 2 kJ/mol  (addition)
→ C=NC(C#N)C=O: barrier 192 ± 2 kJ/mol, ΔE = -5 ± 2 kJ/mol  (addition)
→ OC1C=C=NC=N1: barrier 196 ± 2 kJ/mol, ΔE = +143 ± 2 kJ/mol  ([4+2] cycloaddition)
→ N#C/C=C/OC=N: barrier 224 ± 2 kJ/mol, ΔE = -37 ± 2 kJ/mol  (addition)
→ N#CC(O)C=C=N: barrier 260 ± 2 kJ/mol, ΔE = +26 ± 2 kJ/mol  (addition)
→ N#CN=C=CCO: barrier 338 ± 2 kJ/mol, ΔE = +68 ± 2 kJ/mol  (addition)